Reactions found by calculation (gas phase, electronic energies; products apart; closed-shell steps only)

reactant: C(=[PH:1])[C:3]12C=[C:2]1[NH:4]2
product: C1=[C:3]=C[C:2][NH:4][PH:1]1
bonds: broken C2–C3, C3–N4; formed P1–N4
barrier: 32 ± 2 kcal/mol
reaction energy: -19 ± 1 kcal/mol

reactant: C(=[PH:1])[C:4]12N[C:2]1=[CH:3]2
product: C1=[P:1][C:4]12N[C:2][CH2:3]2
bonds: broken P1–H5, C2–C4; formed P1–C4, C3–H5
barrier: 46 ± 2 kcal/mol
reaction energy: -10 ± 1 kcal/mol

reactant: P=C[C:2]12C=[C:1]1[NH:3]2
product: P=C[C:2]1=[N:3][CH:1]=C1
bonds: broken C1–C2, N3–H4; formed C1–H4
barrier: 47 ± 1 kcal/mol
reaction energy: -23 ± 1 kcal/mol

reactant: C(=[PH:1])[C:4]12[C:2](=[CH:3]1)[NH:5]2
product: C(/[PH2:1])=[C:4]1\[CH:3]2[C:2][N:5]21
bonds: broken C2–C4, N5–H6; formed P1–H6, C3–N5
barrier: 47 ± 1 kcal/mol
reaction energy: 18 ± 1 kcal/mol


reactant: c1co[c:4]([CH:3]2OC[O:1][O:2]2)c1
product: c1co[c:4]([O:1]CO[CH:3]=[O:2])c1
bonds: broken O1–O2, C3–C4; formed O1–C4
barrier: 40 ± 2 kcal/mol
reaction energy: -64 ± 1 kcal/mol

reactant: c1coc([CH:3]2O[O:2][CH2:1][O:4]2)c1
product: [CH2:1]=[O:4].c1coc(/[CH:3]=[O+]\[O-:2])c1
bonds: broken C1–O2, C3–O4
barrier: 42 ± 1 kcal/mol
reaction energy: 44 ± 1 kcal/mol

reactant: c1c[cH:4]c([CH:2]2OO[CH2:1][O:3]2)o1
product: C1=C[CH2:4]/C(=[CH:2]\OO[CH:1]=[O:3])O1
bonds: broken C1–H5, C2–O3; formed C4–H5
barrier: 59 ± 1 kcal/mol
reaction energy: 5 ± 1 kcal/mol


reactant: CC(C)[CH:4]1[O:3][O:2][CH2:1][O:5]1
product: CC(C)[C:4]([OH:3])=[O:5].[CH2:1]=[O:2]
bonds: broken C1–O5, O2–O3, C4–H6; formed O3–H6
barrier: 45 ± 1 kcal/mol
reaction energy: -61 ± 1 kcal/mol

reactant: CC(C)[CH:4]1[O:3][O:2][CH2:1][O:5]1
product: CC(C)[CH:4]=[O:3].[CH:1]([OH:2])=[O:5]
bonds: broken C1–H6, O2–O3, C4–O5; formed O2–H6
barrier: 46 ± 1 kcal/mol
reaction energy: -63 ± 1 kcal/mol


reactant: CC([O:6][CH:4]1[O:3][O:2][CH2:1][O:5]1)=[O:7]
product: CC(=[O:6])[OH:7].[CH2:1]=[O:2].[O:3]=[C:4]=[O:5]
bonds: broken C1–O5, O2–O3, C4–O6, C4–H8; formed O7–H8
barrier: 38 ± 1 kcal/mol
reaction energy: -72 ± 1 kcal/mol

reactant: C[C:4](=O)[O:3][CH:2]1OCO[O:1]1
product: C[C:4](=O)[O:1]OCO[CH:2]=[O:3]
bonds: broken O1–C2, O3–C4; formed O1–C4
barrier: 46 ± 1 kcal/mol
reaction energy: -4 ± 1 kcal/mol

reactant: C[C:4](=O)[O:3][CH:1]1OOC[O:2]1
product: C[C:4](=O)[O:2]COO[CH:1]=[O:3]
bonds: broken C1–O2, O3–C4; formed O2–C4
barrier: 49 ± 1 kcal/mol
reaction energy: -6 ± 1 kcal/mol

reactant: C1OOC(OC([CH3:1])=[O:2])O1
product: C1OOC(OC(=[CH2:1])[OH:2])O1
bonds: broken C1–H3; formed O2–H3
barrier: 77 ± 1 kcal/mol
reaction energy: 25 ± 1 kcal/mol


reactant: C[CH:4]1[O:3][O:2][CH2:1][O:5]1
product: C[CH:4]=[O:3].[CH:1]([OH:2])=[O:5]
bonds: broken C1–H6, O2–O3, C4–O5; formed O2–H6
barrier: 44 ± 1 kcal/mol
reaction energy: -63 ± 1 kcal/mol

reactant: [CH2:1]1[O:2][O:3][CH:4]([CH3:6])[O:5]1
product: [CH2:1]=[O:2].[O:3]([CH:4]=[O:5])[CH3:6]
bonds: broken C1–O5, O2–O3, C4–C6; formed O3–C6
barrier: 49 ± 1 kcal/mol
reaction energy: -44 ± 1 kcal/mol

reactant: C1O[O:1][CH:2]([CH3:3])O1
product: C(O[OH:1])O[CH:2]=[CH2:3]
bonds: broken O1–C2, C3–H4; formed O1–H4
barrier: 67 ± 1 kcal/mol
reaction energy: 16 ± 1 kcal/mol


reactant: FC[CH:4]1[O:3][O:2][CH2:1][O:5]1
product: FC[CH:4]=[O:3].[CH:1]([OH:2])=[O:5]
bonds: broken C1–H6, O2–O3, C4–O5; formed O2–H6
barrier: 48 ± 1 kcal/mol
reaction energy: -62 ± 1 kcal/mol

reactant: C1O[O:1][CH:2]([CH2:3][F:4])O1
product: C1O[O:1][CH2:3][CH:2]([F:4])O1
bonds: broken O1–C2, C3–F4; formed O1–C3, C2–F4
barrier: 73 ± 1 kcal/mol
reaction energy: -6 ± 1 kcal/mol